Computed reactions, easiest found (gas phase, no zero-point energy; products apart; ±0.02 eV)

Reactant: C[BH2-]OC(=[OH+])CCBr
Product: CBOC(O)CCBr
Barrier: 0.79 eV
Reaction energy: -1.02 eV

Reactant: C[BH2-]OC(=[OH+])CCBr
Product: Br.CBO/C(O)=C\C
Barrier: 1.59 eV
Reaction energy: -0.08 eV

Reactant: C[BH2-]OC(=[OH+])CCBr
Product: BCC(=O)CCBr.O
Barrier: 3.79 eV
Reaction energy: 1.10 eV

Reactant: C[BH2-]OC(=[OH+])CCBr
Product: C[BH2-][OH+]/C(O)=C\CBr
Barrier: 3.96 eV
Reaction energy: 1.31 eV

Reactant: C[BH2-]OC(=[OH+])CCBr
Product: BC.O.O=C=CCBr
Barrier: 4.02 eV
Reaction energy: 2.37 eV